Calculated relative energies of isomers, kcal/mol (gas phase, electronic energies; best shapes found)

CO[C@H]1N[C@H]2CC[C@@H]1O2 < COC(C=N)CCC=O < COC(C=O)CCC=N < CO[C@@H]1CC[C@@H]2N[C@H]1O2
0, 11 ± 1, 13 ± 1, 21 ± 1

---

C[C@@]1(N)C[C@@](C)(F)C(=S)C1=S < C=C(N)CC(C)(F)C(=S)C=S < C/C(N)=C\C(C)(F)C(=S)C=S < C[C@@]1([NH3+])[CH-][C@@](C)(F)C(=S)C1=S
0, 19 ± 1, 21 ± 1, 44 ± 2

---

N=C/N=C\CN < C1=NCNNC1 < C=NNCC=N < C=N/C=C\NN < C=NCNN=C
0, 14 ± 1, 21 ± 1, 25 ± 1, 27 ± 1

---

CC/C=C/C=C\O < CCC1C/C1=C\O < C=C1[C@@H](O)[C@@H]1CC ≈ C=C1[C@@H](CC)[C@H]1O
0, 20 ± 1, 26 ± 1, 26 ± 1

---

CC1SCCC1=O < CC1OCCC1=S < C[C@@H]1S[C@]12CCO2 < CC1(C=S)CCO1 < C=CC1(S)CCO1 < CC(S)C1=CCO1
0, 18 ± 1, 37 ± 1, 39 ± 1, 42 ± 1, 45 ± 1

---

C[C@]1(F)C[C@H](O)NCN1 < C[C@]1(F)C[C@@H](N)OCN1 < C=N[C@@](C)(F)C[C@@H](N)O
0, 7 ± 1, 15 ± 1

---

CC(=C=CCl)CC=O < CC1=C=C(Cl)OCC1 < CC1(C#CCl)CCO1
0, 20 ± 1, 25 ± 1

---

CN/C(=C/C(=N)SN=N)CN < CNC(C=N)CC(=N)SN=N < CNC1C=C(SN=N)NNC1
0, 10 ± 1, 27 ± 1

---

CC(=N)C#CC=N < CC(=N)C=C=C=N < CC(N)=C=C=C=N < C=C(N)C#C[C]N < CC(N)=C=C1C=N1 < CC([NH-])=C=CC#[NH+]
0, 3 ± 1, 15 ± 1, 32 ± 1, 36 ± 1, 44 ± 1

---

CNC1=NCC(C)O1 < C=N/C=N\CC(C)O < CC1CN=CN(C)O1 < C=CC/N=C\N(C)O
0, 28 ± 1, 46 ± 1, 69 ± 1